Lowest calculated barriers found (gas phase, electronic energies; reactants and products apart; closed-shell steps only)

# CNN/C(OC)=C(/C)N

| product | barrier (kcal/mol) | reaction energy (kcal/mol) |
|---|---|---|
| CNN=C=C(C)N.CO | 63.5 ± 0.6 | 24.8 ± 0.6 |

# C/C=C/CO/C=C(\C)OC

| product | barrier (kcal/mol) | reaction energy (kcal/mol) |
|---|---|---|
| C=C[C@H](C)[C@@](C)(C=O)OC | 31.9 ± 0.4 | -15.0 ± 0.4 |
| CO[C@]1(C)COC=C[C@@H]1C | 71.2 ± 0.4 | -22.9 ± 0.4 |

# C=C1OC(N)(F)C1=C

| product | barrier (kcal/mol) | reaction energy (kcal/mol) |
|---|---|---|
| C=C(O)C(=C)C(=N)F | 32.7 ± 0.6 | -13.3 ± 0.6 |
| C=C1OC(=N)C1=C.F | 42.1 ± 0.6 | 11.0 ± 0.6 |
| C=C(F)C(=C)C(N)=O | 62.1 ± 0.6 | -25.2 ± 0.6 |
| C=C=C=C.NC(=O)F | 70.4 ± 0.6 | 11.3 ± 0.6 |

# NNC1=C(Cl)CO1

| product | barrier (kcal/mol) | reaction energy (kcal/mol) |
|---|---|---|
| C=C(Cl)C(=O)NN | 21.4 ± 0.5 | -43.7 ± 0.5 |
| C=O.NNC#CCl | 52.7 ± 0.5 | 34.7 ± 0.5 |
| NN/C(Cl)=C1/CO1 | 70.3 ± 0.5 | 11.5 ± 0.5 |

# [SiH3]/C(Cl)=C1\C=CC1

| product | barrier (kcal/mol) | reaction energy (kcal/mol) |
|---|---|---|
| C=CC=C=C([SiH3])Cl | 39.3 ± 0.5 | 3.6 ± 0.5 |
| [SiH2]=C(Cl)C1=CCC1 | 67.0 ± 0.5 | 19.9 ± 0.5 |
| Cl[C@H]1[SiH2][C@]12C=CC2 | 71.2 ± 2.1 | 18.0 ± 0.5 |
| [SiH3][C@]1(Cl)[C@H]2C=C[C@H]21 | 76.4 ± 2.1 | 22.9 ± 0.5 |
| [SiH3]C(Cl)C1=CC=C1 | 91.0 ± 0.5 | 38.6 ± 0.5 |

# C=CB(N)C(C)(Cl)CS

| product | barrier (kcal/mol) | reaction energy (kcal/mol) |
|---|---|---|
| C[C@H]1SC[C@@](C)(Cl)B1N | 54.4 ± 2.1 | -17.3 ± 0.6 |
| C[C@H]1SC[C@](C)(Cl)B1N | 58.7 ± 0.6 | -17.1 ± 0.6 |
| C=CC(C)(CS)B(N)Cl | 68.4 ± 0.7 | -23.0 ± 0.6 |
| CC1(Cl)CSCCB1N | 70.4 ± 0.6 | -20.1 ± 0.6 |
| C=CB(N)SCC(C)Cl | 72.8 ± 0.6 | -13.0 ± 0.6 |
| C=CB(N)C(C)Cl.C=S | 80.6 ± 0.6 | 27.8 ± 0.6 |

# C=C(C)C(=C)C(=N)CC

| product | barrier (kcal/mol) | reaction energy (kcal/mol) |
|---|---|---|
| CCC(=N)C1=C(C)CC1 | 42.5 ± 0.6 | 4.4 ± 0.6 |
| C=CC(=N)C(=C)C(C)C | 71.9 ± 2.1 | 3.0 ± 0.6 |

# C=C(C)N(C(=C)O)N(C)C

| product | barrier (kcal/mol) | reaction energy (kcal/mol) |
|---|---|---|
| C=C(C)/N=C(/C)O.C=NC | 35.7 ± 0.7 | -20.9 ± 0.7 |
| C=C(C)N(C(C)=O)N(C)C | 45.5 ± 0.7 | -23.4 ± 0.7 |
| C#CC.C/C(O)=N/N(C)C | 67.9 ± 0.7 | 11.8 ± 0.7 |
| C=C1OCC(C)N1N(C)C | 72.8 ± 2.1 | -8.6 ± 0.7 |
| CC1CCC(=O)N1N(C)C | 72.9 ± 2.1 | -43.8 ± 0.7 |

# C=C=NC1=CCC(C)OC1

| product | barrier (kcal/mol) | reaction energy (kcal/mol) |
|---|---|---|
| C=C1N=C2CO[C@H](C)C[C@@H]12 | 41.8 ± 0.7 | 7.0 ± 0.7 |
| C[C@H]1C[C@H]2C=CN=C2CO1 | 71.8 ± 0.7 | -24.3 ± 0.7 |
| C=C=N/C(=C/C=C/C)CO | 73.2 ± 0.7 | 12.1 ± 0.7 |

# C=C(CC)[C-]1C2O[S+]12.O=C1OC2=CON12

| product | barrier (kcal/mol) | reaction energy (kcal/mol) |
|---|---|---|
| CC/C(CC1ON2C(=O)O[C-]12)=C1/C2O[S+]12 | 6.3 ± 1.1 | -9.7 ± 2.3 |
| CC[C@]1([C-]2C3O[S+]23)CC(=O)OC2=NO[C@H]21 | 14.0 ± 1.2 | -90.8 ± 1.1 |

# C[SiH2]/C(C)=C(\C=C\Br)C(C)=S

| product | barrier (kcal/mol) | reaction energy (kcal/mol) |
|---|---|---|
| CC(=[SiH2])/C(=C\C(C)Br)C(C)=S | 72.7 ± 0.8 | 23.2 ± 0.8 |
| Br.C#C/C(C(C)=S)=C(/C)[SiH2]C | 74.1 ± 0.8 | 31.4 ± 0.8 |
| CC(=S)C1=C[C@H](Br)C[SiH2][C@@H]1C | 80.7 ± 2.1 | -12.5 ± 0.8 |

# CC1=C(CF)CS1

| product | barrier (kcal/mol) | reaction energy (kcal/mol) |
|---|---|---|
| C=C(CF)C(C)=S | 29.0 ± 0.5 | -2.9 ± 0.5 |
| C=C1CSC1=C.F | 54.3 ± 0.5 | 11.9 ± 0.5 |
| C=C=C(CF)CS | 73.2 ± 2.1 | 17.9 ± 0.5 |